Computed activation energies (electronic energies, gas phase; ±0.7 kcal/mol)

CS[C@@]1(C)CO[C@:1]([NH2:2])([F:3])O1>>CSC1(C)CO[C:1](=[NH:2])O1.[FH:3]
broken C1–F3, N2–H4; formed F3–H4
barrier 33.9 kcal/mol

CS[C@@]1(C)CO[C@@:1](F)([NH2:2])[O:3]1>>CSC(C)(CO[C:1](F)=[NH:2])[OH:3]
broken C1–O3, N2–H4; formed O3–H4
barrier 52.5 kcal/mol

CS[C@@:1]1([CH3:2])CO[C@](N)(F)[O:3]1>>CS[C:1](COC(N)(F)[OH:3])=[CH2:2]
broken C1–O3, C2–H4; formed O3–H4
barrier 55.2 kcal/mol

CS[C@@]1(C)C[O:1][C@@:2](F)([NH2:3])O1>>CSC(C)(C[OH:1])O[C:2](F)=[NH:3]
broken O1–C2, N3–H4; formed O1–H4
barrier 58.1 kcal/mol

C[S:1][C@@:2]1(C)CO[C@:3](N)(F)[O:4]1>>C[S:1][C:3](N)(F)OC[C:2](C)=[O:4]
broken S1–C2, C3–O4; formed S1–C3
barrier 65.1 kcal/mol